Easiest reactions found, calculated (gas phase, no zero-point energy; products apart)

# C=CCC(C(=O)O)C(=O)O
- C=CCC=C(O)O.O=C=O: Ea = 35.0 ± 0.4 kcal/mol; energy change +16.6 ± 0.4 kcal/mol  (loss of carbon dioxide)
- C=CCC1C(=O)OC1(O)O: Ea = 46.1 ± 0.4 kcal/mol; energy change +21.0 ± 0.4 kcal/mol
- O=C(O)C1CCCOC1=O: Ea = 62.8 ± 0.4 kcal/mol; energy change -5.5 ± 0.4 kcal/mol
- C=CCCC(=O)O.O=C=O: Ea = 73.2 ± 0.4 kcal/mol; energy change -8.2 ± 0.4 kcal/mol  (loss of carbon dioxide)
- C=CCC(=C=O)C(=O)O.O: Ea = 75.1 ± 0.4 kcal/mol; energy change +29.6 ± 0.4 kcal/mol  (loss of water)
- C=CCC(O)C(=O)O.[C-]#[O+]: Ea = 107.0 ± 0.4 kcal/mol; energy change +21.2 ± 0.4 kcal/mol  (loss of carbon monoxide)
# O=C(O)C(C(=O)O)c1cccs1
- O=C=O.OC(O)=Cc1cccs1: Ea = 29.4 ± 0.8 kcal/mol; energy change +10.7 ± 0.8 kcal/mol  (loss of carbon dioxide)
- O=C(O)/C=C1\CC=CS1.O=C=O: Ea = 42.1 ± 0.8 kcal/mol; energy change +3.2 ± 0.8 kcal/mol  (loss of carbon dioxide)
- O=C(O)C1=C(O)O[C@H]2C=CS[C@@H]12: Ea = 59.9 ± 0.9 kcal/mol; energy change +18.1 ± 0.9 kcal/mol
- O=C(O)/C=C1\C=CCS1.O=C=O: Ea = 60.9 ± 0.8 kcal/mol; energy change +0.1 ± 0.8 kcal/mol  (loss of carbon dioxide)
- O.O=C=C(C(=O)O)c1cccs1: Ea = 73.3 ± 0.8 kcal/mol; energy change +27.3 ± 0.8 kcal/mol  (loss of water)
- O=C(O)Cc1cccs1.O=C=O: Ea = 74.0 ± 0.8 kcal/mol; energy change -9.1 ± 0.8 kcal/mol  (loss of carbon dioxide)
# O=C(O)C(CCl)C(=O)O
- O=C=O.OC(O)=CCCl: Ea = 36.2 ± 0.6 kcal/mol; energy change +14.7 ± 0.6 kcal/mol  (loss of carbon dioxide)
- C=C(C(=O)O)C(=O)O.Cl: Ea = 60.6 ± 0.6 kcal/mol; energy change +17.9 ± 0.6 kcal/mol  (loss of hydrogen chloride)
- O=C(O)C(CCl)=C(O)O: Ea = 64.5 ± 0.6 kcal/mol; energy change +5.0 ± 0.6 kcal/mol  ([1,3] hydrogen shift)
- O=C(O)CCCl.O=C=O: Ea = 76.2 ± 0.6 kcal/mol; energy change -9.0 ± 0.6 kcal/mol  (loss of carbon dioxide)
- O=C(O)CC(Cl)C(=O)O: Ea = 85.8 ± 0.7 kcal/mol; energy change -0.3 ± 0.6 kcal/mol
# O=C(O)C(CCO)C(=O)O
- O=C=O.OCCC=C(O)O: Ea = 37.6 ± 0.4 kcal/mol; energy change +13.5 ± 0.4 kcal/mol  (loss of carbon dioxide)
- O=C(O)C1CCOC1(O)O: Ea = 41.7 ± 0.4 kcal/mol; energy change +2.9 ± 0.4 kcal/mol
- C=CC(C(=O)O)C(=O)O.O: Ea = 68.2 ± 0.4 kcal/mol; energy change +13.8 ± 0.4 kcal/mol  (loss of water)
- C=CO.O=C(O)C=C(O)O: Ea = 69.4 ± 0.4 kcal/mol; energy change +26.5 ± 0.4 kcal/mol
- O=C(O)CCCO.O=C=O: Ea = 73.8 ± 0.4 kcal/mol; energy change -9.1 ± 0.4 kcal/mol  (loss of carbon dioxide)
- O.O=C=C(CCO)C(=O)O: Ea = 76.2 ± 0.4 kcal/mol; energy change +28.9 ± 0.4 kcal/mol  (loss of water)
- C=O.CC(C(=O)O)C(=O)O: Ea = 97.3 ± 0.4 kcal/mol; energy change +18.3 ± 0.4 kcal/mol  (loss of formaldehyde)
# CC(=O)C(C(=O)O)C(=O)O
- C/C(O)=C/C(=O)O.O=C=O: Ea = 23.7 ± 0.4 kcal/mol; energy change -13.9 ± 0.4 kcal/mol  (loss of carbon dioxide)
- CC(=O)C=C(O)O.O=C=O: Ea = 28.8 ± 0.4 kcal/mol; energy change -2.9 ± 0.4 kcal/mol  (loss of carbon dioxide)
- CC(O)=C(C(=O)O)C(=O)O: Ea = 51.0 ± 0.5 kcal/mol; energy change -5.8 ± 0.4 kcal/mol  ([1,3] hydrogen shift)
# C[Si](C)(C)C(C(=O)O)C(=O)O
- C[Si](C)(C)C=C(O)O.O=C=O: Ea = 33.6 ± 0.8 kcal/mol; energy change +20.4 ± 0.8 kcal/mol  (loss of carbon dioxide)
# CC(=O)OC(C(=O)O)C(=O)O
- CC(=O)OC=C(O)O.O=C=O: Ea = 32.4 ± 0.4 kcal/mol; energy change +14.3 ± 0.4 kcal/mol  (loss of carbon dioxide)
- CC(=O)OC(=O)C(O)C(=O)O: Ea = 51.8 ± 0.5 kcal/mol; energy change +9.6 ± 0.4 kcal/mol
- C=C1OC(C(=O)O)C(O)(O)O1: Ea = 63.1 ± 0.5 kcal/mol; energy change +28.8 ± 0.4 kcal/mol
- CC(=O)OCC(=O)O.O=C=O: Ea = 73.4 ± 0.4 kcal/mol; energy change -11.1 ± 0.4 kcal/mol  (loss of carbon dioxide)
- C=C(O)OC(C(=O)O)C(=O)O: Ea = 77.3 ± 0.5 kcal/mol; energy change +27.8 ± 0.5 kcal/mol  ([1,3] hydrogen shift)
# O=C(O)C(O)C(=O)O
- O=C=O.OC=C(O)O: Ea = 30.5 ± 0.3 kcal/mol; energy change +18.6 ± 0.3 kcal/mol  (loss of carbon dioxide)
- O.O=C=CO.O=C=O: Ea = 54.9 ± 0.3 kcal/mol; energy change +42.2 ± 0.3 kcal/mol
- O=C(O)C1OC1(O)O: Ea = 56.4 ± 0.3 kcal/mol; energy change +27.8 ± 0.3 kcal/mol
- O.O=CC(=O)O.[C-]#[O+]: Ea = 61.2 ± 0.3 kcal/mol; energy change +30.7 ± 0.3 kcal/mol
- O=C(O)C(O)=C(O)O: Ea = 66.9 ± 0.3 kcal/mol; energy change +9.6 ± 0.3 kcal/mol  ([1,3] hydrogen shift)